Lowest calculated barriers found (gas phase, electronic energies; reactants and products apart; closed-shell steps only)

C=C(Cl)OCC
1. C=C.CC(=O)Cl; activation energy 41.1 ± 0.4 kcal/mol, energy change -2.0 ± 0.4 kcal/mol  (loss of ethylene)
2. C#COCC.Cl; activation energy 59.7 ± 0.4 kcal/mol, energy change 40.7 ± 0.4 kcal/mol  (loss of hydrogen chloride)

C/C=C(\Cl)N(C)C(C)=O
1. C/N=C(\Cl)C(C)C(C)=O; activation energy 54.9 ± 0.6 kcal/mol, energy change 1.5 ± 0.6 kcal/mol  ([1,3] shift of a group)
2. C=C=O.CC/C(Cl)=N/C; activation energy 57.2 ± 0.6 kcal/mol, energy change 29.0 ± 0.6 kcal/mol  (loss of ketene)
3. C=C(O)N(C)/C(Cl)=C/C; activation energy 68.1 ± 0.6 kcal/mol, energy change 24.3 ± 0.6 kcal/mol  ([1,3] hydrogen shift)
4. C/N=C(\C)O.CC#CCl; activation energy 76.5 ± 0.6 kcal/mol, energy change 51.5 ± 0.6 kcal/mol
5. CC(=O)N(C)/C=C(/C)Cl; activation energy 83.7 ± 0.7 kcal/mol, energy change 0.6 ± 0.6 kcal/mol
6. C=N/C(Cl)=C/C.CC=O; activation energy 89.3 ± 0.6 kcal/mol, energy change 34.0 ± 0.6 kcal/mol  (loss of acetaldehyde)

CCOC(C)(F)C(F)=S
1. C/C(F)=C(/F)S.CC=O; activation energy 52.7 ± 0.6 kcal/mol, energy change 20.8 ± 0.6 kcal/mol  (loss of acetaldehyde)
2. C/C(F)=C(\F)S.CC=O; activation energy 52.9 ± 0.6 kcal/mol, energy change 21.3 ± 0.6 kcal/mol  (loss of acetaldehyde)
3. C=C(OCC)C(F)=S.F; activation energy 55.6 ± 0.6 kcal/mol, energy change 15.1 ± 0.6 kcal/mol  (loss of hydrogen fluoride)
4. C=C.CC(O)(F)C(F)=S; activation energy 66.9 ± 0.6 kcal/mol, energy change 16.1 ± 0.6 kcal/mol  (loss of ethylene)
5. CCOS/C(F)=C(\C)F; activation energy 72.6 ± 0.6 kcal/mol, energy change 22.9 ± 0.6 kcal/mol  ([1,3] shift of a group)
6. CC(=O)C(F)=S.CCF; activation energy 74.0 ± 0.6 kcal/mol, energy change 12.6 ± 0.6 kcal/mol
7. CC1(F)OCCC1=S.F; activation energy 74.3 ± 0.6 kcal/mol, energy change -4.8 ± 0.7 kcal/mol  (loss of hydrogen fluoride)

C#CCSC#N
1. C=C=CN=C=S; activation energy 27.4 ± 0.4 kcal/mol, energy change -6.3 ± 0.4 kcal/mol  ([3,3] sigmatropic shift)
2. C=C=CSC#N; activation energy 57.8 ± 2.0 kcal/mol, energy change -1.7 ± 0.4 kcal/mol  ([1,3] shift of a group)
3. S=C=NC1=CC1; activation energy 65.6 ± 0.4 kcal/mol, energy change 12.9 ± 0.4 kcal/mol

CC=C=C=COC(C)(F)C#N
1. CC=C=C(C=O)N=C=C(C)F; activation energy 47.9 ± 0.8 kcal/mol, energy change 11.7 ± 0.8 kcal/mol  ([3,3] sigmatropic shift)
2. CC(F)=C=N.CC=C=C=C=O; activation energy 72.5 ± 0.8 kcal/mol, energy change 38.6 ± 0.8 kcal/mol
3. CC=C=C=C1N[C]C(C)(F)O1; activation energy 81.0 ± 0.8 kcal/mol, energy change 23.9 ± 0.8 kcal/mol

CC(C)(C)/C(=C/Br)CBr
1. CC(C)(C)[C@]1(Br)C[C@H]1Br; activation energy 60.3 ± 2.1 kcal/mol, energy change 10.1 ± 0.6 kcal/mol
2. CC1(C)CC1(CBr)CBr; activation energy 74.9 ± 2.1 kcal/mol, energy change 2.8 ± 0.6 kcal/mol
3. CC(C)(C)C1[C@H](Br)[C@H]1Br; activation energy 80.9 ± 0.7 kcal/mol, energy change 10.4 ± 0.6 kcal/mol
4. CC(C)(C)/C=C(/Br)CBr; activation energy 92.5 ± 0.6 kcal/mol, energy change 2.3 ± 0.6 kcal/mol
5. Br.CC(C)(C)C1=CC1Br; activation energy 98.4 ± 2.1 kcal/mol, energy change 42.3 ± 0.6 kcal/mol  (loss of hydrogen bromide)
6. Br/C=C\CBr.C=C(C)C; activation energy 104.7 ± 0.6 kcal/mol, energy change 24.0 ± 0.6 kcal/mol

C[C@H]1C=N[C@@H](C#N)O1
1. CC(=O)C/N=C/C#N; activation energy 60.5 ± 0.6 kcal/mol, energy change 2.0 ± 0.6 kcal/mol
2. CC(C=O)/N=C\C#N; activation energy 67.1 ± 0.6 kcal/mol, energy change 6.2 ± 0.6 kcal/mol
3. C=C/C=N\C(O)C#N; activation energy 70.4 ± 0.6 kcal/mol, energy change 16.0 ± 0.6 kcal/mol
4. [C-]#[N+]C(C#N)OCC; activation energy 79.0 ± 0.6 kcal/mol, energy change 27.9 ± 0.6 kcal/mol
5. C/C=C/N1OC1C#N; activation energy 82.6 ± 2.1 kcal/mol, energy change 58.2 ± 0.6 kcal/mol  ([1,3] shift of a group)

CC(=O)N(C)O.ClP[C@@]12C[C@@H]1C2
1. CC(=O)P(Cl)[C@@]12C[C@@H]1C2.CNO; activation energy 45.7 ± 0.9 kcal/mol, energy change 9.0 ± 0.8 kcal/mol
2. CN(O)[C@](C)(O)P(Cl)[C@@]12C[C@@H]1C2; activation energy 47.7 ± 0.8 kcal/mol, energy change -2.4 ± 0.8 kcal/mol  (addition)
3. C[C@H](OP(Cl)[C@@]12C[C@@H]1C2)N(C)O; activation energy 63.8 ± 0.9 kcal/mol, energy change -18.7 ± 0.8 kcal/mol  (addition)

CC1=CNP2CN=C12
1. C=Nc1p[nH]cc1C; activation energy 1.6 ± 0.6 kcal/mol, energy change -39.3 ± 0.6 kcal/mol  (ring opening)
2. CC1=C2N=CP2NC1; activation energy 55.6 ± 0.6 kcal/mol, energy change 9.4 ± 0.6 kcal/mol  ([1,5] hydrogen shift)
3. CC1=CN=P2=C1NC2; activation energy 74.7 ± 0.7 kcal/mol, energy change 1.1 ± 0.6 kcal/mol  ([1,4] hydrogen shift)

C=CC(S)NC.CC(C)=C=CS
1. C=C(C)/C(=C\S)[C@H](C)[C@H](S)NC; activation energy 32.4 ± 0.8 kcal/mol, energy change -37.7 ± 0.8 kcal/mol  (addition)
2. CNC(S)CCSC=C=C(C)C; activation energy 59.7 ± 0.8 kcal/mol, energy change -25.6 ± 0.8 kcal/mol  (addition)

CCC1=C[C@H]([SiH3])[C@H]1CC
1. CC/C=C(\C=C/[SiH3])CC; activation energy 36.2 ± 0.6 kcal/mol, energy change -6.1 ± 0.6 kcal/mol  (ring opening)
2. CC=C=CC([SiH3])CCC; activation energy 101.8 ± 0.6 kcal/mol, energy change 7.4 ± 0.6 kcal/mol

C1CN2SCC1CS2
1. SCC1CC=NSC1; activation energy 48.5 ± 2.1 kcal/mol, energy change -3.8 ± 0.6 kcal/mol
2. [S-]CC1CCN=[S+]C1; activation energy 48.7 ± 2.1 kcal/mol, energy change 42.9 ± 2.1 kcal/mol  (ring opening)